Calculated reactions and barriers (electronic energies, gas phase; products apart)

C/C(F)=C1\[NH:1][CH:2]1N → C/C(F)=C(\[NH-:1])[CH:2]=[NH2+] (ring opening): broken N1–C2; Ea = 1.16 ± 0.09 eV   ΔE = 0.04 ± 0.09 eV

C/C(F)=C1\[NH:1][CH:2]1[NH2:3] → C/C(F)=C(\[NH2:1])[CH:2]=[NH:3] (rearrangement): broken N1–C2, N3–H4; formed N1–H4; Ea = 2.44 ± 0.02 eV   ΔE = -1.41 ± 0.02 eV

C[CH:1]1C=C(C=O)[NH:2]1 → C/[CH:1]=C/C(C=O)=[NH:2] (ring opening): broken C1–N2; Ea = 1.18 ± 0.02 eV   ΔE = -0.77 ± 0.02 eV

C[CH:1]1C=C(C=O)[NH:2]1 → C/[CH:1]=C\C(C=O)=[NH:2] (ring opening): broken C1–N2; Ea = 1.44 ± 0.02 eV   ΔE = -0.65 ± 0.02 eV

C[CH:1]1C=C([CH:2]=O)[NH:3]1 → C/[CH:1]=C/C(=[C:2]=O)[NH2:3] (rearrangement): broken C1–N3, C2–H4; formed N3–H4; Ea = 3.64 ± 0.03 eV   ΔE = -0.40 ± 0.02 eV

CC1([C:1]#C[OH:2])NCNC1=O → CC1([CH:1]=C=[O:2])NCNC1=O (rearrangement): broken O2–H3; formed C1–H3; Ea = 1.08 ± 0.03 eV   ΔE = -1.45 ± 0.03 eV

CC1(C#CO)NC[NH:1]C1=[O:2] → CC1(C#CO)NC[N:1]=C1[OH:2] ([1,3] hydrogen shift): broken N1–H3; formed O2–H3; Ea = 2.35 ± 0.03 eV   ΔE = 0.45 ± 0.03 eV

C[C:1]1(C#[C:2]O)NC[NH:3][C:4]1=O → C[C:1](=C=[CH:2]O)NC[N:3]=[C:4]=O (rearrangement): broken C1–C4, N3–H5; formed C2–H5; Ea = 3.17 ± 0.03 eV   ΔE = -0.27 ± 0.03 eV

O=C1NC[NH:3][C:2]1(C#CO)[CH3:1] → O=C(NC[NH2:3])[C:2](C#CO)=[CH2:1] (rearrangement): broken C1–H4, C2–N3; formed N3–H4; Ea = 3.24 ± 0.03 eV   ΔE = 0.37 ± 0.03 eV

CCC(O)(CCO)[C:1](C)([CH3:2])[Cl:3] → CCC(O)(CCO)[C:1](C)=[CH2:2].[ClH:3] (loss of hydrogen chloride): broken C1–Cl3, C2–H4; formed Cl3–H4; Ea = 1.98 ± 0.03 eV   ΔE = 0.87 ± 0.03 eV

CC(C)(Cl)[C:2](CCO)([CH2:1]C)[OH:3] → CC(C)(Cl)/[C:2](CCO)=[CH:1]\C.[OH2:3] (loss of water): broken C1–H4, C2–O3; formed O3–H4; Ea = 3.22 ± 0.03 eV   ΔE = 0.71 ± 0.03 eV

CC(C)(Cl)[C:2](CCO)([CH2:1]C)[OH:3] → CC(C)(Cl)[C:2](CCO)=[O:3].C[CH3:1] (loss of ethane): broken C1–C2, O3–H4; formed C1–H4; Ea = 3.78 ± 0.03 eV   ΔE = 0.25 ± 0.03 eV

CC[C:1](C(C)(C)Cl)([OH:2])[CH2:3]CO → CC[C:1](C(C)(C)Cl)=[O:2].OC[CH3:3] (loss of ethanol): broken C1–C3, O2–H4; formed C3–H4; Ea = 3.85 ± 0.03 eV   ΔE = 0.32 ± 0.03 eV

CC[C:1](CCO)([OH:2])[C:3](C)(C)Cl → CC[C:1](CCO)=[O:2].C[CH:3](C)Cl (fragmentation): broken C1–C3, O2–H4; formed C3–H4; Ea = 3.93 ± 0.03 eV   ΔE = 0.19 ± 0.03 eV